Isomers, calculated energies in kJ/mol (electronic energies, gas phase; best shapes found; from a machine-learned potential, ±3 kJ/mol)

| isomer | energy |
|---|---|
| CC1=CNN(C)C(C)C1 | 0 |
| C=N[C@]1(C)C[C@]1(C)CN | 7 |
| CN1NC[C@@]2(C)C[C@@]12C | 43 |
| C/N=N/C[C@@]1(C)C[C@@H]1C | 62 |
| C=NN(C)[C@]1(C)C[C@H]1C | 83 |
| C=C1CC1(C)CNNC | 162 |

---

| isomer | energy |
|---|---|
| C=C(C=O)CC(=N)CC | 0 |
| C=C=CO/N=C(/C)CC | 249 |
| C=C=CONC(=C)CC | 313 |